Lowest calculated barriers found (electronic energies, gas phase; ±3 kJ/mol)

# CC[C@@]1(C)O[C@@]2(P)N[C@@]12C
- CC[C@@](C)(O)[C@]1(C)N=C1P: Ea = 209 kJ/mol, ΔE = -22 kJ/mol